Calculated reaction path (gas phase, no zero-point energy; from a machine-learned potential, ±0.7 kcal/mol)

C=C=C(CC(C)O)ON=C=O → C=C(OC#N)C(=O)CC(C)O ([3,3] sigmatropic shift)

Start (Å)
C -1.295 -2.780 -1.239
C -0.935 -1.548 -0.999
C -0.537 -0.340 -0.687
C -0.933 0.418 0.539
C 0.089 0.378 1.671
C 1.465 0.885 1.285
O 0.141 -0.974 2.116
O 0.422 0.232 -1.531
N -0.000 1.549 -1.885
C 0.515 2.007 -2.907
O 0.917 2.589 -3.831
H -0.695 -3.610 -0.892
H -2.199 -3.003 -1.789
H -1.119 1.459 0.269
H -1.865 -0.003 0.911
H -0.311 1.007 2.474
H 1.903 0.253 0.517
H 2.121 0.886 2.156
H 1.408 1.904 0.905
H 0.845 -1.049 2.763

Saddle point (Å), 12.1 kcal/mol above the start
C -0.918 -2.233 -1.827
C -0.533 -1.084 -1.358
C -0.020 0.009 -0.743
C -0.691 0.671 0.427
C -0.054 0.291 1.759
C 1.417 0.646 1.858
O -0.260 -1.112 1.899
O 1.071 0.515 -1.235
N 0.708 2.043 -2.314
C -0.186 1.431 -2.889
O -1.050 0.755 -3.312
H -0.505 -3.150 -1.425
H -1.647 -2.294 -2.623
H -0.616 1.750 0.283
H -1.743 0.392 0.456
H -0.605 0.821 2.542
H 1.995 0.121 1.100
H 1.801 0.375 2.842
H 1.566 1.717 1.721
H 0.207 -1.407 2.683

Product (Å), -50.1 kcal/mol from the start
C -0.361 -1.768 -2.560
C -0.571 -0.666 -1.854
C 0.305 -0.222 -0.715
C -0.273 0.732 0.308
C 0.034 0.335 1.747
C 1.493 0.435 2.151
O -0.468 -0.990 1.888
O 1.431 -0.658 -0.665
N -1.410 2.479 -2.528
C -1.547 1.342 -2.340
O -1.744 0.081 -2.120
H 0.496 -2.375 -2.320
H -1.037 -2.060 -3.348
H 0.124 1.728 0.103
H -1.354 0.784 0.196
H -0.548 1.012 2.382
H 2.107 -0.240 1.563
H 1.597 0.190 3.209
H 1.855 1.453 2.011
H -0.193 -1.330 2.742

Bond lengths, start to saddle to product (Å; atoms in order): O8–N9 1.43, 1.91, 4.62; C2–O11 5.34, 2.73, 1.42


O=C(S)/N=C1/OC1(F)S → O=C1N=C(S)OC1(F)S ([1,5] shift of a group)

Start (Å)
O -0.092 -0.608 -1.539
C -0.904 -0.976 -0.733
S -2.377 -1.867 -1.103
N -0.849 -0.765 0.675
C 0.144 -0.084 1.039
O 0.618 0.380 2.193
C 1.340 0.699 0.931
F 2.517 0.087 0.857
S 1.481 2.381 0.425
H -2.136 -1.881 -2.419
H 0.159 2.566 0.349

Saddle point (Å), 4.5 kcal/mol above the start
O 0.043 -0.485 -1.335
C -0.828 -0.884 -0.587
S -2.266 -1.748 -1.134
N -0.869 -0.743 0.802
C 0.129 -0.071 1.253
O 0.528 0.304 2.396
C 1.275 0.616 0.671
F 2.408 -0.014 0.616
S 1.361 2.253 0.202
H -1.908 -1.705 -2.422
H 0.031 2.411 0.214

Product (Å), -32.5 kcal/mol from the start
O 0.163 -0.250 -0.868
C -0.859 -0.872 -0.222
S -1.978 -1.738 -1.205
N -0.954 -0.778 1.056
C 0.144 0.007 1.443
O 0.452 0.349 2.543
C 0.937 0.361 0.151
F 2.146 -0.244 0.166
S 1.224 2.105 -0.151
H -1.330 -1.462 -2.343
H -0.042 2.453 0.107

Changing bonds at start, saddle and product (Å; atoms numbered as listed): O6–C7 1.49, 1.91, 2.44; O1–C7 3.14, 2.60, 1.42